Loss of methanol: 6 computed examples (gas phase, no zero-point energy; products apart; closed-shell steps only; machine-learned potential)

(barrier, reaction energy; kcal/mol)
C=CC(S)(Cl)OC | C=CC(=S)Cl.CO | 41.8 ± 0.5 | +11.2 ± 0.5
C#C[C@@H](CBr)[C@](C)(N)OC | C#CC(CBr)C(C)=N.CO | 57.0 ± 0.7 | +14.0 ± 0.7
C=C(C)C(F)(NNS)OC | C=C(C)/C(F)=N/NS.CO | 58.4 ± 0.7 | +8.8 ± 0.7
CC/C(C)=C(/N)OC | CCC(C)=C=N.CO | 59.2 ± 0.6 | +24.0 ± 0.6
CO[C@@H]1C[C@H]1[SiH2]N | CO.N[SiH2]C1C=C1 | 82.7 ± 0.5 | +45.8 ± 0.5
CC(C)(O)C(C)(CN)CO | C=C(CN)C(C)(C)O.CO | 84.3 ± 2.1 | +26.1 ± 0.7